Computed reactions, easiest found (gas phase, electronic energies; reactants and products apart; machine-learned potential, ±0.4 kcal/mol)

# O.[N-]=[N+]=CN

| product | reaction energy (kcal/mol) | barrier (kcal/mol) | kind |
|---|---|---|---|
| N=CN=N.O | -3.1 | 28.7 |  |
| N=NC(N)O | -17.5 | 32.2 | addition |